Computed reactions, easiest found (electronic energies, gas phase; from a machine-learned potential, ±0.5 kcal/mol)

{"reactant": "N/C(C#CO)=N\\O", "reactions_kcal_mol": [{"product": "NC(=C=C=O)NO", "reaction_energy": -17.4, "barrier": 36.4, "type": "[1,5] hydrogen shift"}]}